[R]C=CC(=O)OC with hydrogen chloride (addition): computed barriers against R (gas phase, no zero-point energy; relative to separate molecules; lowest routes found; ±0.6 kcal/mol)

R = methoxy: CO/C=C/C(=O)OC.Cl → CO/C=C/C(O)(Cl)OC

barrier, kcal/mol
COC(=O)/C=C/[Si](C)(C)C.Cl → COC(O)(Cl)/C=C/[Si](C)(C)C: 19.4
COC(=O)/C=C/NC(C)=O.Cl → COC(O)(Cl)/C=C/NC(C)=O: 20.1
COC(=O)/C=C/CO.Cl → COC(O)(Cl)/C=C/CO: 20.8
CC/C=C/C(=O)OC.Cl → CC/C=C/C(O)(Cl)OC: 21.7
C=CC(=O)OC.Cl → C=CC(O)(Cl)OC: 21.8
CO/C=C/C(=O)OC.Cl → CO/C=C/C(O)(Cl)OC: 22.1
COC(=O)/C=C/O.Cl → COC(O)(Cl)/C=C/O: 22.2
COC(=O)/C=C/C(=O)O.Cl → COC(O)(Cl)/C=C/C(=O)O: 23.2
COC(=O)/C=C/C#N.Cl → COC(O)(Cl)/C=C/C#N: 24.2